Easiest reactions found, calculated (gas phase, no zero-point energy; reactants and products apart; closed-shell steps only; from a machine-learned potential, ±0.6 kcal/mol)

Reactions of CCC(C)(CF)[SiH2]N
1. C=C(C)CC.N[SiH2]F; barrier 34.5 kcal/mol, ΔE = -29.4 kcal/mol
2. CC/C(C)=C/F.N[SiH3]; barrier 77.7 kcal/mol, ΔE = 28.2 kcal/mol
3. CCC(C)CF.N=[SiH2]; barrier 86.4 kcal/mol, ΔE = 49.8 kcal/mol
4. CC(CF)CC[SiH2]N; barrier 103.2 kcal/mol, ΔE = -0.8 kcal/mol

Reactions of C/C(O)=C\N=O.N=C=C=CNN
1. CC(=O)/C=N/O.NC#C/C=N/N; barrier -14.4 kcal/mol, ΔE = -21.3 kcal/mol

Reactions of C[C@@]12CC[C@@H](O)O[C@H]1[SiH2]2
1. C[C@]1(CCC=O)[SiH2][C@@H]1O; barrier 43.8 kcal/mol, ΔE = -10.0 kcal/mol

Reactions of C[C@@H]1CC=C[C@H]1CN
1. C=N.CC1C=CCC1; barrier 56.6 kcal/mol, ΔE = 23.4 kcal/mol
2. C=N.CC1CC=CC1; barrier 103.2 kcal/mol, ΔE = 23.4 kcal/mol